Computed activation energies (gas phase, no zero-point energy; from a machine-learned potential)

C=C[C@H](Cl)[C@@](N)(F)C=C

| product | barrier (kcal/mol) | kind |
|---|---|---|
| N/C(F)=C\CC/C=C/Cl | 38 ± 1 | [3,3] sigmatropic shift |
| C=CC(=N)C(Cl)C=C.F | 40 ± 1 | loss of hydrogen fluoride |
| C=C[C-](Cl)C([NH3+])(F)C=C | 72 ± 1 | [1,3] hydrogen shift |
| C/C=C/Cl.C=C=C(N)F | 78 ± 1 |  |
| C=C[C@@]1(F)N[C@H](C)[C@@H]1Cl | 79 ± 1 |  |
| C=C[C@@]1(F)N[C@@H](C)[C@@H]1Cl | 83 ± 1 |  |

C/C(N)=C\N(S)C#CN

| product | barrier (kcal/mol) | kind |
|---|---|---|
| C=C(N)/C=N/C#CN.S | 25 ± 2 | loss of hydrogen sulfide |
| CC(=N)CN(S)C#CN | 60 ± 1 | [1,3] hydrogen shift |
| C[C@H](N)[C@H]1SN1C#CN | 63 ± 1 |  |
| C/C(N)=C\N(S)[C]C=N | 72 ± 1 | [1,2] hydrogen shift |